[1,5] shift of a group, calculated reaction energy (gas phase, electronic energies; closed-shell steps only; machine-learned potential, ±0.03 eV)

reaction energy in eV
FC(S)=C=C1OCC=C1F → FC#CC1=C(F)C(S)CO1: +0.84
CC1=NN=C(F)C(O)C1 → CC1(O)CC=C(F)N=N1: +0.35
CC1=CN=CC1(C)NS → CC1=C(C)C(NS)N=C1: -0.32
ClC1=C(/N=N/CBr)C1 → C=N/N=C1/CC1(Cl)Br: -0.82
CC1=CC(=O)C(F)S1 → CC(=S)/C=C1/OC1F: +1.92
C#C/N=C(/C)CC → C=C(C)N=C=CC: -0.31